Calculated reactions and barriers (gas phase, electronic energies; machine-learned potential, ±0.02 eV)

C1=C[CH:1]2CC=[C:2]2[NH:3][N:4]=1>>C(/C=[CH:1]/CC=[C:2]=[NH:3])#[N:4]
broken C1–C2, N3–N4
Ea = 0.16 eV, reaction energy -2.94 eV

C1=C[CH:1]2C(=C[CH2:2]2)NN=1>>C1=C[CH:1]=C(C=[CH2:2])NN=1
broken C1–C2
Ea = 1.01 eV, reaction energy -0.96 eV